Substituent effects on [R]C=NOC(=O)CF, calculated (electronic energies, gas phase; products apart; lowest routes found; ±0.7 kcal/mol)

R = allyl: C=CC/C=N/OC(=O)CF → C=CCC#N.O=C(O)CF

R,barrier / kcal/mol,reaction energy / kcal/mol
aminomethyl,34.2,-34.0
allyl,35.2,-35.2
methoxycarbonyl,35.6,-29.1
2-hydroxyethyl,36.4,-35.5
H,36.8,-33.1